Easiest calculated reactions found for C#Cc1ccc(C)cc1, by partner (gas phase, no zero-point energy; relative to separate molecules; machine-learned potential)

| partner | products | barrier (kJ/mol) | reaction energy (kJ/mol) |
|---|---|---|---|
| ozone | Cc1ccc(C2=COOO2)cc1 | 34 ± 2 | -263 ± 2 |
| pyrrole | Cc1ccc(C2=C[C@H]3C=C[C@@H]2N3)cc1 | 133 ± 4 | -25 ± 4 |
| vinyl alcohol | C#CC1=CC=C(C)CC1CC=O | 180 ± 2 | -4 ± 2 |
| isoprene | C#C[C@@]12C=C[C@@](C)(C=C1)C[C@]2(C)C=C | 147 ± 3 | +42 ± 2 |
| phosphaethene | C#C[C@@]12C=C[C@@](C)(C=C1)PC2 | 81 ± 3 | -14 ± 3 |
| methanol | C=C(OC)c1ccc(C)cc1 | 194 ± 2 | -141 ± 2 |